Calculated reaction energies (gas phase, electronic energies; products apart; closed-shell steps only; from a machine-learned potential)

{
 "reactant": "COc1ccc([C@@H]2C[C@H]2N(C)C)cc1",
 "reactions_kj_mol": [
  {
   "product": "C=C(/C=C1/C=CC(OC)=CC1)N(C)C",
   "reaction_energy": 76,
   "error": 4
  }
 ]
}
{
 "reactant": "CO[C@@H]1C[C@@H]1CC(C)=O",
 "reactions_kj_mol": [
  {
   "product": "CO/C=C(/C)CC(C)=O",
   "reaction_energy": -49,
   "error": 2
  },
  {
   "product": "COC/C=C\\CC(C)=O",
   "reaction_energy": -18,
   "error": 2
  },
  {
   "product": "C=C(CCC(C)=O)OC",
   "reaction_energy": -59,
   "error": 2
  }
 ]
}
{
 "reactant": "CC1=C(N(C)N)OC1",
 "reactions_kj_mol": [
  {
   "product": "C=C(C)C(=O)N(C)N",
   "reaction_energy": -161,
   "error": 2,
   "type": "ring opening"
  },
  {
   "product": "C=O.CC#CN(C)N",
   "reaction_energy": 116,
   "error": 2,
   "type": "retro-[2+2] cycloaddition"
  }
 ]
}
{
 "reactant": "O[C@@H]1C[C@H]1C(F)(F)F",
 "reactions_kj_mol": [
  {
   "product": "OC/C=C/C(F)(F)F",
   "reaction_energy": -17,
   "error": 2
  },
  {
   "product": "CC(C=O)C(F)(F)F",
   "reaction_energy": -70,
   "error": 2
  },
  {
   "product": "FC(F)(F)C1=CC1.O",
   "reaction_energy": 176,
   "error": 2,
   "type": "loss of water"
  },
  {
   "product": "F.OC1CC1=C(F)F",
   "reaction_energy": 183,
   "error": 2,
   "type": "loss of hydrogen fluoride"
  },
  {
   "product": "FC(F)(F)C1C=C1.O",
   "reaction_energy": 153,
   "error": 2,
   "type": "loss of water"
  }
 ]
}